Isomers by computed energy, kcal/mol (gas phase, electronic energies; best shapes found)

C=CC/C(CC1CC1)=N/C  0
C/N=C(\CC1CC1)C1CC1  4 ± 1
CN/C(=C/C1CC1)C1CC1  7 ± 1

C/N=C(/C)C#N  0
C=C(C#N)NC  6 ± 1
C=[NH+][C-](C)C#N  24 ± 1
C=NC(C)=C=N  30 ± 1

CC[C@H]1CC[C@@](O)(F)[C@]1(C)O  0
CC[C@]1(C)CC[C@@](O)(F)[C@H]1O  4 ± 1
CCC(CC)C(C)(O)C(=O)F  5 ± 1
CCCCCC(O)(F)C(C)=O  8 ± 1

C[C@H]1[C@H](N)C=C(C=O)N1C  0
CC/C(N)=C\C(C=O)=N\C  9 ± 1
C=[N+]1/C(=C\[O-])C[C@@H](N)[C@@H]1C  12 ± 1
CCN(C)/C(C=O)=C\C=N  17 ± 1
C/N=C(/C=O)[C@H]1[C@@H](C)[C@@H]1N  19 ± 1
CC1C(N)=C/C(=C/[O-])[NH+]1C  21 ± 1
CC1C(=[NH2+])C/C(=C\[O-])N1C  42 ± 2

C=C(C)/C(=C\C)C(C)C#N  0
CC1=C([C@H](C)C#N)[C@@H](C)C1  4 ± 1
C=C1C[C@H](C)[C@@]12C(=N)[C@H]2C  43 ± 1

C=C(C)/C=C(\NC)C(F)F  0
C=C(C)/C=C(/NC)C(F)F  1 ± 1
C=C(C)C/C(=N/C)C(F)F  3 ± 1
C=C1CC(NC)(C(F)F)C1  10 ± 1
CC1=C[NH+](C)[C-](C(F)F)C1  38 ± 1